Lowest calculated barriers found (gas phase, electronic energies; reactants and products apart; closed-shell steps only; from a machine-learned potential)

product, barrier, reaction energy (kcal/mol)

Start: CCC#CC(C)C(C)=O
CC=C=C1[C@@H](C)[C@@]1(C)O	57.0 ± 0.4	30.4 ± 0.4
CC=C=C(CC)C(C)=O	59.0 ± 0.4	-4.2 ± 0.4  ([1,3] shift of a group)
C=C=O.CC=C=CCC	71.2 ± 0.4	29.4 ± 0.4  (loss of ketene)
Start: C1C[C@@H]2C[C@@H]2N1.C=NC(S)OC
CO[C@@H](S)N1C[C@@H]2CCN[C@H]1C2	48.1 ± 0.9	-46.6 ± 0.8